Loss of hydrogen sulfide, calculated (electronic energies, gas phase; products apart; closed-shell steps only; machine-learned potential, ±0.6 kcal/mol)

(reaction energy, barrier; kcal/mol)
CCC(CCO)[SiH2]S | CCC(=[SiH2])CCO.S | +65.2 | 79.2
C/C=N/C(S)(C#CO)CS | C/C=N/C(=C=C=O)CS.S | -5.7 | 41.0
CC/C(CS)=C(\C)CF | C=C(CC)/C(C)=C/F.S | +15.8 | 52.2
C/C(=C\CS)CO | C=CC(=C)CO.S | +19.6 | 54.0
C=C=C(CC)C(S)S | C=C=C(C=S)CC.S | +11.7 | 46.1
ONPC1(S)CCC1 | ONP=C1CCC1.S | +21.9 | 64.9
C/C(=C\CS)CO | C=C/C(C)=C\O.S | +13.8 | 67.6
COC(C)(N)S | C=C(N)OC.S | +16.8 | 37.0
C/C=C/NC(O)S | C/C=C/NC=O.S | -5.8 | 24.4
C[C@H](N)C(C)(C)[C@@H](C)S | C=CC(C)(C)C(C)N.S | +19.6 | 68.0